Calculated relative energies of isomers, kcal/mol (gas phase, no zero-point energy; best shapes found; ±0.6 kcal/mol)

isomer,energy
C/N=C1\C(=C\N)C1C(C)=O,0.0
C=NC1=C(CN)C1C(C)=O,12.5
CN1C2=C3[C@H]2[C@@]1(C)O[C@H]3N,67.7

isomer,energy
C=NC1=NC(=S)C(C)(C)N1,0.0
C=NC1=NC(C)(C)C(S)=N1,7.2
C=[NH+]C1=NC(C)(C)C([S-])=N1,27.1
C=NC(=N)/N=C1/SC1(C)C,29.7
[CH]/N=C1\NC(=S)C(C)(C)N1,42.5

isomer,energy
CCC1CC(F)=CS1,0.0
CCC/C=C(/F)C=S,14.9
C/C=C/CC(F)C=S,17.5
C/C=C\CC(F)C=S,18.5
CC/C=C/C(F)C=S,19.1
CC/C=C\C(F)C=S,20.0
CC[C@H]1C[C@]1(F)C=S,21.8

isomer,energy
CBN1CC=CCO1,0.0
CB[C@H]1CON2C[C@H]12,47.3
C=C(BC)C1CN1O,48.4